Easiest reactions found, calculated (electronic energies, gas phase; products apart; closed-shell steps only; from a machine-learned potential)

Reactions of C=C/N=C(\Cl)OC(C)C#N
* C[C@@H](C#N)O[C@]1(Cl)CC=N1, Ea = 202 ± 3 kJ/mol   ΔE = 54 ± 3 kJ/mol  (ring closure (ring of 4))

Reactions of O=C1CCCC12CN2
* C=[NH+]C1=C([O-])CCC1, Ea = 187 ± 2 kJ/mol   ΔE = 29 ± 2 kJ/mol  (ring opening)
* C=NC1=C(O)CCC1, Ea = 232 ± 2 kJ/mol   ΔE = -7 ± 2 kJ/mol
* NCC1=CCCC1=O, Ea = 293 ± 2 kJ/mol   ΔE = -57 ± 2 kJ/mol
* [CH]NC1=C(O)CCC1, Ea = 299 ± 2 kJ/mol   ΔE = 171 ± 2 kJ/mol
* O[C]CCCC1=NC1, Ea = 374 ± 2 kJ/mol   ΔE = 340 ± 2 kJ/mol
* O=C=CCCC1CN1, Ea = 383 ± 2 kJ/mol   ΔE = 113 ± 2 kJ/mol

Reactions of OC1CP1O
* O=CCPO, Ea = 176 ± 1 kJ/mol   ΔE = -39 ± 1 kJ/mol
* C=P(O)=CO, Ea = 207 ± 2 kJ/mol   ΔE = 170 ± 2 kJ/mol  (ring opening)
* C=C(O)PO, Ea = 217 ± 2 kJ/mol   ΔE = -9 ± 1 kJ/mol
* O/C=C/PO, Ea = 226 ± 1 kJ/mol   ΔE = -14 ± 2 kJ/mol
* CC(O)P=O, Ea = 247 ± 2 kJ/mol   ΔE = -28 ± 1 kJ/mol
* C1C2OP12.O, Ea = 256 ± 9 kJ/mol   ΔE = 152 ± 1 kJ/mol  (loss of water)
* O.OP1C=C1, Ea = 292 ± 2 kJ/mol   ΔE = 77 ± 2 kJ/mol  (loss of water)

Reactions of C=C1CC(=C)CC(C)(C)C1
* C=C(C)CC(=C)CC(=C)C, Ea = 262 ± 2 kJ/mol   ΔE = 90 ± 2 kJ/mol
* CC1(C)C[C@]23CC[C@@]2(C1)C3, Ea = 362 ± 9 kJ/mol   ΔE = 118 ± 2 kJ/mol
* C=C1C[C@@H]2CC[C@@](C)(C1)C2, Ea = 508 ± 2 kJ/mol   ΔE = 306 ± 2 kJ/mol

Reactions of C=CC(CC(C)C)OC
* C/C=C/CC(C)C.C=O, Ea = 202 ± 2 kJ/mol   ΔE = 37 ± 2 kJ/mol  (loss of formaldehyde)
* C/C=C/OC.C=C(C)C, Ea = 250 ± 2 kJ/mol   ΔE = 77 ± 2 kJ/mol
* C=C=CCC(C)C.CO, Ea = 340 ± 2 kJ/mol   ΔE = 116 ± 2 kJ/mol  (loss of methanol)

Reactions of NC(=O)CC(=O)C(O)OC(F)(F)F
* N=C(O)CC(=O)C(O)OC(F)(F)F, Ea = 201 ± 4 kJ/mol   ΔE = 55 ± 4 kJ/mol  ([1,3] hydrogen shift)
* NC(=O)CC(=O)C=O.OC(F)(F)F, Ea = 211 ± 4 kJ/mol   ΔE = 54 ± 4 kJ/mol
* NC(=O)/C=C(/O)C(O)OC(F)(F)F, Ea = 288 ± 4 kJ/mol   ΔE = 26 ± 4 kJ/mol  ([1,3] hydrogen shift)
* CC(=O)C(O)OC(F)(F)F.N=C=O, Ea = 362 ± 4 kJ/mol   ΔE = 60 ± 4 kJ/mol  (loss of isocyanic acid)
* NC(=O)CC=O.O=COC(F)(F)F, Ea = 377 ± 4 kJ/mol   ΔE = 51 ± 4 kJ/mol